Partners for CCc1ccccc1: lowest computed barriers found (gas phase, no zero-point energy; relative to separate molecules; ±0.7 kcal/mol)

| partner | products | barrier (kcal/mol) | reaction energy (kcal/mol) |
|---|---|---|---|
| phosphaethene | CCC1=C[C@@H]2C=C[C@H]1CP2 | 19 | -8 |
| formonitrile oxide | CCC1=CC=C[C@@H]2C=NO[C@H]12 | 21 | -13 |
| vinyl alcohol | CC[C@]12C=C[C@H](C=C1)C[C@@H]2O | 40 | 3 |
| dimethylborane | CCC1=CC(B(C)C)C=CC1 | 42 | 1 |
| hydroxyborane | CCC1=CCC=CC1BO | 45 | 1 |
| hydrogen cyanide | CCC1=C[C@@H]2C=C[C@H]1C=N2 | 45 | 22 |